Isomers by computed energy, kcal/mol (gas phase, electronic energies; best shapes found; ±0.6 kcal/mol)

CC(C)(C=O)C(N)=O  0
CC(C)=C(C=O)ON  67
CC1(C)C(=O)C1ON  93

CC1N=NC(=O)C=C1C=O  0
CC1=NN=C(O)C2OC=C12  27
C[C@@H]1N=NC(=O)[C@H]2OC=C21  39
C#CC(C)/N=N\C(=O)C=O  48
C[C@H]1C2=CO[C@H]2N1N=C=O  71

CC1(F)CCCC1  0
C[C@@H]1CC[C@]1(C)F  18
C=C(F)CCCC  19

CCC(=N)C(C)(C)CC  0
CCC(C)(C)/C=C(/C)N  4
C/C=C(\N)C(C)(C)CC  4